Isomers, calculated energies in kcal/mol (gas phase, no zero-point energy; best shapes found; machine-learned potential, ±0.6 kcal/mol)

O=C1CC=C(S)C1Br  0.0
O=C1CCC(=S)C1Br  0.8
OC1=C(Br)C(S)=CC1  7.3
OC1=CC=C(S)C1Br  9.3
O=C/C=C\C(S)=C/Br  23.5
O[C@@]12C[C@@H]1C(=S)[C@@H]2Br  37.9

CC/C(=N\O)C(C)=O  0.0
C=C(O)/C(CC)=N/O  8.7
CCC1(NO)CC1=O  43.8